Isomers by computed energy, kcal/mol (gas phase, no zero-point energy; best shapes found; machine-learned potential, ±0.6 kcal/mol)

isomer,energy
CCC(CC=O)C(C)=N,0
CC[C@H](CC=O)[C@H]1CN1,23
CCC1CCON=C1C,29
C=C1NOCCC1CC,41
C=CC(CC)C(=C)NO,53

isomer,energy
CCC1(S)CNCO1,0
CCC(=S)OCNC,2
CC/C(S)=C/NCO,5
CCC(=S)CNCO,7
C/C=C(\S)CNCO,10

isomer,energy
CCC1CC=CCS[SiH2]1,0
CCC1([SiH3])CC=CCS1,21
C=C[C@H]1C[C@@]([SiH3])(CC)S1,34
CC/C([SiH3])=C\C=C/CS,35
C=C/C=C\C([SiH3])(S)CC,39

isomer,energy
N#C/C=C1/SSC1C=O,0
N#C/C=C1/SC(O)C1=S,3
N#CCC(=S)C(=S)C=O,6
C=C=NSC(=C=S)C=O,35